Calculated reactions (electronic energies, gas phase; closed-shell steps only)

CC(C)[C@]1(C)OC[O:1][C@H:2]1[SH:3]>>CC(C)C(C)(OC[OH:1])[CH:2]=[S:3]
broken O1-C2, S3-H4; formed O1-H4
ΔE = 12 ± 1 kcal/mol, activation energy 39 ± 1 kcal/mol

CC(C)[C@:1]1(C)OCO[C@H:2]1[SH:3]>>CC(C)[CH:1](C)OCO[CH:2]=[S:3]
broken C1-C2, S3-H4; formed C1-H4
ΔE = 7 ± 1 kcal/mol, activation energy 75 ± 1 kcal/mol

---

CC1(N)CC[C:2](C)=C(Cl)C1=[CH2:1]>>C[C@@]1(N)CC[C@@:2]2(C)C(Cl)=C1[CH2:1]2
formed C1-C2
ΔE = 51 ± 1 kcal/mol, activation energy 75 ± 1 kcal/mol

C=[C:1]1C(Cl)=C(C)CC[C:2]1(C)[NH2:3]>>C=[CH:1]/C(Cl)=C(/C)CC[C:2](C)=[NH:3]
broken C1-C2, N3-H4; formed C1-H4
ΔE = 17 ± 1 kcal/mol, activation energy 97 ± 1 kcal/mol

C=C1C(Cl)=C(C)C[CH2:1][C:2]1(N)[CH3:3]>>C=C(/C(Cl)=C(/C)C[CH3:1])[C:2](N)=[CH2:3]
broken C1-C2, C3-H4; formed C1-H4
ΔE = 20 ± 1 kcal/mol, activation energy 106 ± 2 kcal/mol